Isomers, calculated energies in kcal/mol (gas phase, electronic energies; best shapes found; machine-learned potential, ±0.6 kcal/mol)

CCC1CC12C=CC(=[O+]C)C=C2 < COC1=C[C@@H]2C[C@@H](C)CC2=C[CH+]1 < CCC1C[C+]2C=CC1(OC)C=C2
0, 3, 68

COP(=O)(CC1CCCO1)OC < COP(=O)(C/C=C/CCO)OC < COP(=O)(OC)[C@@H]1C[C@@H]1CCO ≈ COP(=O)(CCC1CCO1)OC < COP(O)(=C/C=C/CCO)OC
0, 10, 18, 18, 48

COC(=O)NC(=O)C(=O)F < COC(N=C=O)OC(=O)F < COC1ON1C(=O)C(=O)F < CO/C=[N+](\[O-])C(=O)C(=O)F
0, 16, 82, 84

C=C(CO)C(N)CC < CC/C=C(\CN)CO < C[C@@]1(CO)CC[C@H]1N
0, 1, 2

CS[C@@H]1N[C@@H](C)SCS1 < CS/C=N/C(C)SCS ≈ CSCN1SCSC1C
0, 7, 7

CC(=O)/C(Cl)=C/P < C/C(O)=C(\Cl)C=P < C=C(O)/C(Cl)=C/P < OC1=C(Cl)C(P)C1
0, 8, 11, 18